Calculated relative energies of isomers, kcal/mol (gas phase, no zero-point energy; best shapes found; machine-learned potential)

C=CN1C(=C=N)/C1=C/C < C=CN(C#CC)C#CN < C=CN([C]C=N)C#CC < C=C[N+]1=C=C(C)C(N)=[C-]1
0.0, 0.9 ± 0.6, 16.6 ± 0.6, 17.3 ± 2.1

---

CC(=N)C1=CCC(Br)NC=C1 < CC(=N)C1=CC=NC(Br)CC1 < CC(=N)C1C=CN=C(Br)CC1 < CC(=N)C1(Br)C=CN=CCC1
0.0, 3.6 ± 0.8, 4.7 ± 0.8, 7.5 ± 0.8